Calculated relative energies of isomers, kJ/mol (gas phase, electronic energies; best shapes found; ±3 kJ/mol)

| isomer | energy |
|---|---|
| CC1N=NNc2cnccc21 | 0 |
| CC(N=[N+]=[N-])c1ccncc1 | 31 |
| C/C=C1/C=CN=CC1N=[N+]=[N-] | 156 |

---

| isomer | energy |
|---|---|
| C/C(=C/C(C)[SiH3])COC=S | 0 |
| C/C(=C/C(C)([SiH3])C=S)CO | 28 |
| C[C@]1(C[C@](C)([SiH3])C=S)CO1 | 59 |
| C[C@]1(C[C@@](C)([SiH3])C=S)CO1 | 66 |

---

| isomer | energy |
|---|---|
| CNC(=O)C(N)P(C)C | 0 |
| CN/C(O)=C(\N)P(C)C | 105 |
| C[NH2+]/C([O-])=C(\N)P(C)C | 151 |
| CN[C@]1(O)N[C@H]1P(C)C | 160 |
| C[NH+](/C([O-])=C/N)P(C)C | 186 |

---

| isomer | energy |
|---|---|
| NC(C(=O)N/C=C/CO)c1ccc(Cl)cc1 | 0 |
| N[C@H](C(=O)NC[C@H]1CO1)c1ccc(Cl)cc1 | 56 |
| N[C@@]1(c2ccc(Cl)cc2)O[C@H]1NC[C@H]1CO1 | 200 |